Isomers by computed energy, kcal/mol (electronic energies, gas phase; best shapes found; from a machine-learned potential, ±0.7 kcal/mol)

| isomer | energy |
|---|---|
| CN/N=C(\C(C)C)N(C)C | 0.0 |
| C/N=N/C(C(C)C)N(C)C | 1.2 |
| C=NNC(C(C)C)N(C)C | 3.7 |